[2+2] cycloaddition: 12 computed examples (gas phase, electronic energies; relative to separate molecules; closed-shell steps only; machine-learned potential)

barrier, reaction energy in kJ/mol
C=P(C)(C)C.COC(=O)C#N → COC(=O)C1=NP(C)(C)(C)C1: 19 ± 3, -71 ± 3
C=CN(C)C.N#CCCl → CN(C)C1CC(CCl)=N1: 162 ± 3, -13 ± 3
C=P.N#CO → OC1=NCP1: 169 ± 9, -103 ± 2
C=COC.COC#N → COC1=NC(OC)C1: 172 ± 3, -85 ± 2
C=P.CS(=O)(=O)C#N → CS1(=O)(C#N)OCP1: 199 ± 2, 102 ± 3
C=C(C)C#N.C=CN(C)C → C=C(C)C1=NC(N(C)C)C1: 206 ± 3, -6 ± 3
C=CC(=C)OC.CN(C)C#N → C=CC1(OC)CC(N(C)C)=N1: 214 ± 9, -47 ± 3
C=CO.N#CC(=O)O → O=C(O)C1=NC(O)C1: 225 ± 2, -31 ± 2
N#CO.c1cc[nH]c1 → OC1=N[C@H]2NC=C[C@@H]12: 242 ± 2, 11 ± 2
C1=CCC=C1.N#CCC#N → N#CCC1=N[C@H]2CC=C[C@@H]12: 264 ± 3, -13 ± 3
N#CCN.c1cc[nH]c1 → NCC1=N[C@H]2NC=C[C@@H]12: 298 ± 9, 94 ± 3
C#N.c1ccoc1 → C1=C[C@H]2C=N[C@H]2O1: 329 ± 2, 68 ± 2